Loss of acetylene: 6 computed examples (electronic energies, gas phase; closed-shell steps only)

(barrier; kcal/mol)
C=CO/C=C/C>>C#C.CCC=O  63.0 ± 0.3
C=CC=C=C1CC1>>C#C.C#CC1CC1  69.0 ± 0.3
C=CCC(=N)N>>C#C.C=C(N)N  72.0 ± 0.5
C=CCONC(C=C)N=C>>C#C.C=CCON/C=N\C  72.0 ± 0.7
C=CC(C)/C(Cl)=C/O>>C#C.C/C=C(\Cl)CO  74.9 ± 0.6
C=C=C(O)C(OC#N)OC=C>>C#C.C=C=C(O)C(O)OC#N  84.3 ± 0.8